Computed reactions, easiest found (gas phase, no zero-point energy; relative to separate molecules; closed-shell steps only; from a machine-learned potential)

CC(N)CF.CC1(N)CC=N1
* C[C@@H](CF)N[C@@H]1C[C@](C)(N)N1, barrier 44 ± 1 kcal/mol, reaction energy -14 ± 1 kcal/mol  (addition)

C[C@@H]1C[C@@H]1C1CC1
* CC(C)C=C1CC1, barrier 76 ± 2 kcal/mol, reaction energy +2 ± 1 kcal/mol